Calculated start, saddle point and product (gas phase, no zero-point energy; ±0.6 kcal/mol)

CCN1C(=O)CC1(C)Cl → C=C1CC(=O)N1CC.Cl (loss of hydrogen chloride)

Start (Å)
C 1.600 -0.932 1.722
C 1.310 -0.792 0.235
N 0.331 0.234 -0.042
C 0.416 1.603 -0.041
O 1.348 2.347 0.102
C -1.088 1.732 -0.313
C -1.092 0.187 -0.266
C -1.545 -0.577 -1.483
Cl -1.994 -0.456 1.172
H 2.352 -1.702 1.886
H 1.979 0.010 2.112
H 0.700 -1.199 2.268
H 0.935 -1.726 -0.185
H 2.219 -0.528 -0.305
H -1.334 2.154 -1.284
H -1.654 2.214 0.477
H -2.621 -0.479 -1.612
H -1.039 -0.178 -2.363
H -1.305 -1.634 -1.383

Saddle point (Å), 34 kcal/mol above the start
C 1.337 -1.026 1.596
C 1.353 -0.865 0.085
N 0.545 0.280 -0.313
C 0.614 1.692 0.009
O 1.457 2.317 0.551
C -0.761 1.878 -0.644
C -0.634 0.396 -0.901
C -1.562 -0.593 -1.302
Cl -2.263 -0.312 1.631
H 1.912 -1.910 1.865
H 1.789 -0.160 2.074
H 0.312 -1.130 1.950
H 0.933 -1.735 -0.416
H 2.360 -0.699 -0.295
H -0.804 2.531 -1.511
H -1.550 2.084 0.079
H -2.064 -0.655 -0.223
H -2.311 -0.245 -2.003
H -1.147 -1.567 -1.534

Product (Å), +15 kcal/mol from the start
C 1.108 -1.458 1.264
C 1.507 -0.764 -0.029
N 0.632 0.340 -0.347
C 0.769 1.715 -0.216
O 1.680 2.391 0.167
C -0.661 1.925 -0.751
C -0.673 0.408 -0.844
C -1.535 -0.542 -1.207
Cl -2.387 0.169 2.204
H 1.782 -2.289 1.467
H 1.153 -0.763 2.099
H 0.094 -1.850 1.203
H 1.494 -1.461 -0.868
H 2.509 -0.346 0.047
H -0.719 2.456 -1.697
H -1.347 2.348 -0.021
H -2.115 -0.142 0.983
H -2.504 -0.270 -1.593
H -1.265 -1.587 -1.165

Bond lengths, start to saddle to product (Å; atoms in order): C7–Cl9 1.82, 3.09, 3.51; C8–H17 1.09, 1.19, 2.30; Cl9–H17 2.85, 1.90, 1.29